Calculated start, saddle point and product (gas phase, electronic energies; machine-learned potential, ±0.7 kcal/mol)

[O-]/C(F)=C\Cc1ccco1 → [O-]/C(F)=C\C=C1/CC=CO1 ([1,3] hydrogen shift)

Reactant (Å):
C 0.690 -1.728 0.426
C 1.119 -0.501 -0.314
C 0.079 -2.749 -0.259
O -0.214 -2.923 -1.438
C 0.214 0.671 -0.099
C -1.010 0.795 0.471
C -1.374 2.178 0.377
C -0.339 2.796 -0.244
O 0.639 1.900 -0.543
H 0.822 -1.799 1.495
H 1.122 -0.733 -1.383
H 2.134 -0.183 -0.045
H -1.557 -0.018 0.900
H -2.272 2.654 0.739
H -0.144 3.815 -0.516
F -0.264 -3.832 0.613

Transition state (Å), 72.5 kcal/mol above it:
C 1.112 -1.706 0.854
C 1.214 -0.416 0.461
C -0.116 -2.413 1.150
O -1.258 -2.090 1.072
C 0.225 0.549 0.112
C -1.075 0.526 -0.314
C -1.415 1.865 -0.640
C -0.298 2.603 -0.412
O 0.715 1.833 0.029
H 2.018 -2.266 1.022
H 0.224 0.034 -3.168
H 2.221 -0.030 0.362
H -1.683 -0.351 -0.409
H -2.343 2.221 -1.048
H -0.074 3.647 -0.535
F 0.177 -3.660 1.647

Product (Å), at 9.9 kcal/mol:
C 1.145 -1.741 0.617
C 1.342 -0.315 0.489
C -0.058 -2.322 0.971
O -1.161 -1.886 1.274
C 0.444 0.575 0.047
C -0.909 0.376 -0.575
C -1.254 1.784 -0.981
C -0.269 2.590 -0.581
O 0.763 1.963 0.047
H 2.004 -2.390 0.544
H -0.840 -0.322 -1.418
H 2.316 0.089 0.759
H -1.615 -0.080 0.125
H -2.155 2.104 -1.477
H -0.164 3.659 -0.671
F 0.057 -3.742 1.013

Bond lengths, start to saddle to product (Å; atoms in order): C2–H11 1.10, 3.79, 2.90; C6–H11 3.21, 3.17, 1.10


COC1=CCONC1S → COC1=CCO[NH2+]C1[S-] ([1,3] hydrogen shift)

Reactant (Å):
C -0.779 -1.962 -1.580
O -0.492 -1.664 -0.228
C -0.028 -0.417 0.018
C 0.156 0.562 -0.875
C 0.812 1.845 -0.458
O 1.486 1.689 0.777
N 0.486 1.213 1.696
C 0.343 -0.221 1.463
S -0.872 -0.843 2.646
H -1.100 -2.997 -1.598
H 0.109 -1.835 -2.201
H -1.579 -1.322 -1.958
H -0.120 0.446 -1.913
H 0.087 2.661 -0.380
H 1.585 2.129 -1.171
H 0.922 1.350 2.602
H 1.256 -0.786 1.680
H -1.860 -0.041 2.232

Transition state (Å), 29.3 kcal/mol above it:
C -0.520 -2.118 -1.633
O -0.185 -1.830 -0.288
C 0.041 -0.536 0.005
C 0.053 0.493 -0.852
C 0.403 1.875 -0.396
O 1.173 1.859 0.807
N 0.441 1.091 1.756
C 0.285 -0.374 1.469
S -1.189 -0.575 2.497
H -0.679 -3.189 -1.681
H 0.293 -1.835 -2.305
H -1.431 -1.594 -1.923
H -0.182 0.363 -1.897
H -0.485 2.494 -0.236
H 1.048 2.374 -1.117
H 0.957 1.199 2.626
H 1.149 -0.950 1.796
H -0.757 1.057 2.125

Product (Å), at 21.7 kcal/mol:
C -0.578 -2.100 -1.636
O -0.292 -1.832 -0.276
C -0.020 -0.556 0.036
C 0.038 0.476 -0.818
C 0.465 1.845 -0.392
O 1.173 1.833 0.857
N 0.389 1.066 1.763
C 0.253 -0.420 1.507
S -1.062 -0.843 2.622
H -0.742 -3.169 -1.702
H 0.261 -1.812 -2.273
H -1.476 -1.568 -1.952
H -0.218 0.360 -1.860
H -0.380 2.537 -0.302
H 1.180 2.274 -1.090
H 0.796 1.184 2.689
H 1.216 -0.866 1.758
H -0.588 1.395 1.823

Bond lengths, start to saddle to product (Å; atoms in order): S9–H18 1.34, 1.73, 2.42; N7–H18 2.71, 1.25, 1.03